Loss of ethylene, calculated (gas phase, no zero-point energy; products apart; closed-shell steps only; ±0.6 kcal/mol)

barrier, reaction energy in kcal/mol
- C=C(C)C#COCC → C=C.C=C(C)C=C=O: 32.7, -12.4
- CCNC(=C=O)N(C)C → C=C.CN(C)C(=N)C=O: 47.7, 0.1
- CC/C(=C\O)N(C)CC → C=C.CC/C(CO)=N\C: 54.2, 12.4
- C=CC/C=N/OCC → C=C.C=CCCN=O: 63.5, 35.3
- CCON/C=N/C → C/N=C/NO.C=C: 65.0, 18.0
- CCSC(C)(C)NC → C=C.CNC(C)(C)S: 81.4, 25.4